Substituent effects on [R]C#N with vinyl alcohol (addition), calculated (gas phase, electronic energies; relative to separate molecules; lowest routes found; from a machine-learned potential, ±0.6 kcal/mol)

R = ethyl: C=CO.CCC#N → CC/C=N/CC=O

| R | barrier (kcal/mol) | reaction energy (kcal/mol) |
|---|---|---|
| methylsulfonyl | 36 | -18 |
| trifluoromethyl | 38 | -17 |
| carboxy | 39 | -14 |
| acetyl | 39 | -13 |
| methylthio | 40 | -10 |
| mercapto | 41 | -12 |
| acetoxy | 42 | -22 |
| H | 43 | -7 |
| silyl | 43 | 4 |
| aminomethyl | 44 | -7 |
| dihydroxyboryl | 45 | -2 |
| cyclopropyl | 45 | -7 |
| ethyl | 46 | -5 |